Lowest calculated barriers found (gas phase, electronic energies; relative to separate molecules; machine-learned potential, ±0.7 kcal/mol)

CC1ON=C1C(=O)Br
  C/C=C(/N=O)C(=O)Br   barrier 32 kcal/mol, ΔE 7 kcal/mol
  CC1OC(Br)=C1N=O   barrier 51 kcal/mol, ΔE 32 kcal/mol

CC=C=C(F)Cl.O=NC(O)F
  C=C/C(ONC(O)F)=C(/F)Cl   barrier 24 kcal/mol, ΔE -38 kcal/mol